Calculated relative energies of isomers, kcal/mol (gas phase, electronic energies; best shapes found; ±0.5 kcal/mol)

C#C[C@@H]1C[C@@H](O)SS1 < C#CC(CC=O)SS < SSC1=C=COCC1
0.0, 7.2, 24.0

C=CCCN=C=O < N=C1OC[C@@H]2C[C@H]12 < C=C(C)COC#N < CC/C=C/OC#N < C=CCCOC#N < N#COCC1CC1
0.0, 10.2, 23.4, 25.2, 26.1, 30.6